Computed reactions and their energies (gas phase, electronic energies; reactants and products apart; ±0.6 kcal/mol)

Start: N/N=C\C(N)=O.O=C1C[C@@H]2S[C@H]12
* N=N[C@@H](C(N)=O)[C@]1(O)C[C@@H]2S[C@@H]21, energy change -10.6 kcal/mol  (addition)
Start: C=C[C@@H]1N(C)O[C@]1(C)O
* C=CC(C(C)=O)[NH+](C)[O-], energy change 6.9 kcal/mol
* C=C/C=N\C.CC(=O)O, energy change -42.0 kcal/mol  (retro-[2+2] cycloaddition)
* C=CC(C(C)=O)N(C)O, energy change -8.8 kcal/mol
* C=NOC(C)(O)/C=C\C, energy change -10.4 kcal/mol
* C/C=C/N(C)OC(C)=O, energy change -20.5 kcal/mol
* C=C/C=N/C.CC(=O)O, energy change -45.8 kcal/mol  (retro-[2+2] cycloaddition)
* C=NOC(C)(O)/C=C/C, energy change -12.6 kcal/mol
Start: OC1=C=[NH+]C[BH-]=C1
* O=C1C=[BH-]C[NH+]=C1, energy change -17.7 kcal/mol  ([1,3] hydrogen shift)
* OC1=C=NCBC1, energy change 24.2 kcal/mol  (hydrogen shift)